[1,4] hydrogen shift, calculated reaction energy (gas phase, no zero-point energy; closed-shell steps only; machine-learned potential)

reaction energy in kJ/mol
CSS/N=C(/C)N | CS[SH+]/N=C(/C)[NH-] | 141 ± 2
C=C(CC([O-])C(N)=O)C(F)F | C=C(CC(O)C(=N)[O-])C(F)F | -24 ± 3
C=CCC([O-])C1CCC1 | C=[C-]CC(O)C1CCC1 | 88 ± 2
C=CCC([O-])C(F)(F)F | C=[C-]CC(O)C(F)(F)F | 105 ± 3
C=C=C1C[C@H](N)[C@@H](C)O1 | C=C[C-]1CC(N)C(C)=[O+]1 | 94 ± 9
C#CC([O-])CC=C | C#CC(O)C[C-]=C | 93 ± 1